Easiest reactions found, calculated (gas phase, electronic energies; products apart, ions in contact; closed-shell steps only; machine-learned potential)

reaction, reaction energy, barrier (kcal/mol)
CC1=C(C)SC(F)(NN)C1 >> C/C(S)=C(\C)C/C(F)=N/N  8.3 ± 0.7  40.1 ± 0.7
CC1=C(C)SC(F)(NN)C1 >> CC(=S)C(C)C/C(F)=N/N  4.7 ± 0.7  48.4 ± 0.7
CC1=C(C)SC(F)(NN)C1 >> CC(=S)/C(C)=C\C(F)NN  18.8 ± 0.7  79.9 ± 0.8
C#C[C@@]1(Cl)CCCC(=O)[C@@H]1S >> C=C=C(Cl)CCCC(=O)C=S  18.5 ± 0.8  47.3 ± 0.8
C#C[C@@]1(Cl)CCCC(=O)[C@@H]1S >> S/C=C1\CCCC(Cl)=C=CO1  24.2 ± 0.8  51.1 ± 0.8
C#C[C@@]1(Cl)CCCC(=O)[C@@H]1S >> C#CC1=CCCC(=O)C1S.Cl  11.9 ± 0.8  59.6 ± 0.8
C#C[C@@]1(Cl)CCCC(=O)[C@@H]1S >> C#C[C@@]1(Cl)CCC=C(O)[C@@H]1S  7.7 ± 0.8  71.8 ± 0.8
C#C[C@@]1(Cl)CCCC(=O)[C@@H]1S >> C#CC(Cl)(C=S)CCCC=O  26.1 ± 0.8  80.9 ± 0.8
CSSS/C(=C\O)OO >> CSSSC(=O)C(O)O  -75.8 ± 0.6  14.6 ± 2.2
CSSS/C(=C\O)OO >> CSS.O=CC(=S)OO  16.1 ± 0.6  40.8 ± 0.7
CSSS/C(=C\O)OO >> CSS[S+]=C=CO.[O-]O  74.5 ± 2.1  75.7 ± 2.1
[BH3-]/[O+]=C/C >> BOCC  -38.3 ± 0.3  15.4 ± 0.3
[BH3-]/[O+]=C/C >> [BH3-][OH+]C=C  14.5 ± 0.3  73.0 ± 0.3